Easiest reactions found, calculated (gas phase, no zero-point energy; relative to separate molecules; products apart, ions in contact; machine-learned potential)

Start: C=C/C(S)=C(\C)N(C)NS
- C=CC(=S)/C(C)=N/C.NS: barrier 24.9 ± 0.7 kcal/mol; energy change -11.1 ± 0.7 kcal/mol
- C=CC(S)/C(C)=[N+](/C)N[S-]: barrier 24.9 ± 0.7 kcal/mol; energy change +15.5 ± 0.7 kcal/mol
- C=CC(=[SH+])/C(C)=N/C.[NH-]S: barrier 25.4 ± 2.1 kcal/mol; energy change +16.6 ± 2.1 kcal/mol
- C/C=C([S-])/C(C)=[N+](/C)NS: barrier 35.4 ± 0.8 kcal/mol; energy change -0.9 ± 0.7 kcal/mol


Start: CN1N[SiH]1C.O=C1S[C@@H]2C[C@H]12
- C[SiH]1N[N+]1(C)C1CC1C(=O)[S-]: barrier 46.9 ± 0.8 kcal/mol; energy change -1.6 ± 0.8 kcal/mol


Start: C/C=C\C=C(C)C
- C=C(C)/C=C\CC: barrier 43.4 ± 0.3 kcal/mol; energy change +4.8 ± 0.3 kcal/mol
- C=C/C=C\C(C)C: barrier 43.5 ± 0.3 kcal/mol; energy change +3.6 ± 0.3 kcal/mol
- CC1C=CC1(C)C: barrier 52.4 ± 0.3 kcal/mol; energy change +12.3 ± 0.3 kcal/mol
- C=C(C)/C=C/CC: barrier 73.5 ± 0.3 kcal/mol; energy change +0.8 ± 0.3 kcal/mol